Computed reactions, easiest found (electronic energies, gas phase; products apart)

C[C@]1(O)CS[C@@]1(O)C=O

| product | barrier (kJ/mol) | reaction energy (kJ/mol) | kind |
|---|---|---|---|
| CC(=O)CS/C(O)=C\O | 153 ± 3 | +18 ± 3 |  |
| CC(O)(CS)C(=O)C=O | 196 ± 3 | -1 ± 3 |  |
| C=C(O)CS/C(O)=C/O | 224 ± 3 | +52 ± 3 |  |
| C[C@]12CS[C@@]1(O)[C@@H](O)O2 | 253 ± 3 | +55 ± 3 |  |
| CC(O)(C=S)/C(O)=C\O | 260 ± 9 | +64 ± 3 |  |

N#CCC(Cl)N=S

| product | barrier (kJ/mol) | reaction energy (kJ/mol) | kind |
|---|---|---|---|
| C=C=NS/N=C\Cl | 131 ± 9 | +49 ± 9 | [3,3] sigmatropic shift |
| C=C=NS/N=C/Cl | 135 ± 9 | +53 ± 9 | [3,3] sigmatropic shift |
| ClC1=NSN=CC1 | 183 ± 9 | -86 ± 9 |  |
| N#CC/C=N\SCl | 188 ± 9 | -74 ± 9 | [1,3] shift of a group |
| N#CC/C(Cl)=N\S | 223 ± 9 | -71 ± 9 | [1,3] hydrogen shift |
| ClC1CC23N=S2N13 | 245 ± 9 | +127 ± 9 |  |
| Cl.N#C/C=C/N=S | 258 ± 9 | +51 ± 9 | loss of hydrogen chloride |

C=CC(=O)[C@H]1[C@H](C=C)[C@H]1CN

| product | barrier (kJ/mol) | reaction energy (kJ/mol) | kind |
|---|---|---|---|
| C=C/C(O)=C/C(C=C)/C=C\N | 161 ± 3 | -3 ± 3 |  |

COC1(CS)C[NH2+][BH-]1C

| product | barrier (kJ/mol) | reaction energy (kJ/mol) | kind |
|---|---|---|---|
| C=C(CS)OC.CBN | 157 ± 3 | -52 ± 3 | retro-[2+2] cycloaddition |
| CO.C[BH-]1[NH2+]C=C1CS | 274 ± 3 | +80 ± 3 | loss of methanol |
| C=S.COC1C[NH2+][BH-]1C | 327 ± 3 | +127 ± 3 |  |
| C.C[B-]1(C(=O)CS)C[NH2+]1 | 328 ± 3 | -43 ± 3 | loss of methane |